Isomers by computed energy, eV (gas phase, electronic energies; best shapes found; from a machine-learned potential)

| isomer | energy |
|---|---|
| CC12CC=C1CCCC2 | 0.00 |
| C[C@H]1CC2=CC[C@@]2(C)C1 | 0.52 ± 0.02 |
| C=CCC1(C)CCC1=C | 0.75 ± 0.02 |
| C=CCCC1=C(C)CC1 | 0.77 ± 0.02 |

| isomer | energy |
|---|---|
| CS(=O)CC(=O)[O-] | 0.00 |
| CS/C=C(\[O-])OO | 2.80 ± 0.02 |
| COOC(=O)C[S-] | 2.85 ± 0.02 |
| CSCC(=O)O[O-] | 2.90 ± 0.02 |

| isomer | energy |
|---|---|
| N[C@H]1CS[C@@]2(CCN2)C1 | 0.00 |
| NC(CS)CC1=NCC1 | 0.55 ± 0.03 |
| CSC1(CC=N)CCN1 | 0.65 ± 0.03 |

| isomer | energy |
|---|---|
| C=C(CC(C)=O)C(C)=O | 0.00 |
| CC(=O)C/C(C)=C/C=O | 0.23 ± 0.02 |
| C=C(CC=O)CC(C)=O | 0.38 ± 0.02 |
| C=C(CC(C)=O)C1CO1 | 1.34 ± 0.02 |
| C=C1C[C@H]([C@@H]2CO2)CO1 | 1.50 ± 0.02 |
| CC1(O)CC(=C2CO2)C1 | 2.45 ± 0.02 |
| C=[O+][CH-]C(=C)CC(C)=O | 3.00 ± 0.02 |

| isomer | energy |
|---|---|
| C=C=C1CC(=C)C=CC(Br)O1 | 0.00 |
| C#C[C@]12CC(=C)[C@H]1C[C@H](Br)O2 | 0.19 ± 0.03 |
| C#CC1=CC(=C)[C@H]1C[C@@H](O)Br | 0.46 ± 0.03 |
| C#CC[C@@]1(C#C)CC[C@H](Br)O1 | 0.56 ± 0.03 |
| BrC1CC=C2CC=C=C(C2)O1 | 0.80 ± 0.03 |

| isomer | energy |
|---|---|
| C=C/C=C(/N)C=C=NOC | 0.00 |
| CON=C=C=C(N)C1CC1 | 0.75 ± 0.03 |
| CONC#CC(=N)C1CC1 | 1.01 ± 0.03 |